Isomers, calculated energies in kcal/mol (gas phase, no zero-point energy; best shapes found)

CC(C)CC(=O)F < CC(C)C(=O)CF < C[C@H]1C[C@@](O)(F)C1 < CC(C)/C=C(/O)F
0.0, 18.2 ± 0.5, 22.3 ± 0.5, 25.1 ± 0.5

C/C(O)=C/C(=O)F < CC(=O)CC(=O)F < C/C(O)=C\C(=O)F < C=C(O)CC(=O)F < C=C1CC(O)(F)O1
0.0, 4.4 ± 0.5, 7.6 ± 0.5, 14.5 ± 0.5, 32.9 ± 0.5

C=C1C(C)=C(OC)C1C < C=C=C(C)/C(=C/C)OC < COC1=C(C)[C@@H]2C[C@]12C < COC1=C(C)C(C)=C1C
0.0, 10.7 ± 0.4, 20.4 ± 0.4, 32.5 ± 0.4

C=CC1=C/C(=N/O)CC1 < C=CC1C=C(N=O)CC1 < C=CC(C=C)/C=C\N=O < C=CC(C=C)C=C=NO < C=C[C@@H]1[C@H]2[C]N(O)C[C@H]21
0.0, 25.9 ± 0.6, 47.3 ± 0.6, 49.2 ± 0.6, 56.9 ± 0.6

CC=C=CON=C=O < CC=C=CC(=O)N=O < C#CC(C)C(=O)N=O < C#C/C(C)=C(\[O-])[NH+]=O < C#CC(C)[N+]([O-])=C=O
0.0, 1.3 ± 2.1, 7.0 ± 2.1, 18.3 ± 2.1, 25.3 ± 2.1

CS(=O)(=O)C(CF)OB(F)F < CS(=O)(=O)C(F)COB(F)F < CS(=O)(=O)C1C[O+]1[B-](F)(F)F < C=S(=O)(O)C1C[O+]1[B-](F)(F)F < CS(=O)(O)=C1C[O+]1[B-](F)(F)F
0.0, 0.5 ± 0.8, 10.8 ± 0.8, 57.2 ± 0.8, 63.9 ± 0.8